Calculated reaction path (electronic energies, gas phase; ±0.4 kcal/mol)

C=C=NC(C)N → CC#N.CC=N

Reactant (Å):
C -1.7 0.8 -1.9
C -0.6 0.6 -1.3
N 0.6 0.4 -0.9
C 0.8 -0.5 0.3
C 1.4 0.3 1.4
N -0.3 -1.3 0.7
H -2.0 0.2 -2.7
H -2.4 1.6 -1.5
H 1.6 -1.2 -0.1
H 0.6 1.0 1.8
H 1.7 -0.3 2.2
H 2.2 0.9 1.1
H -0.7 -1.8 -0.0
H -1.0 -0.7 1.1

Transition state (Å), 24.3 kcal/mol above it:
C -1.6 0.7 -1.1
C -0.3 0.8 -1.4
N 0.9 0.6 -1.5
C 0.8 -0.8 0.4
C 1.1 0.3 1.3
N -0.4 -1.3 0.3
H -2.2 0.2 -1.8
H -2.0 1.5 -0.6
H 1.7 -1.3 -0.1
H 0.3 1.0 1.4
H 1.3 -0.1 2.3
H 2.0 0.9 1.0
H -0.5 -2.1 -0.3
H -1.1 -0.5 0.1

Product (Å), at -14.4 kcal/mol:
C -1.6 1.0 -1.2
C -0.2 1.2 -1.5
N 0.9 1.3 -1.8
C 0.9 -1.3 0.7
C 1.1 -0.0 1.4
N -0.3 -1.6 0.4
H -2.2 0.8 -2.1
H -2.0 1.9 -0.8
H 1.7 -1.9 0.4
H 0.2 0.5 1.7
H 1.7 -0.2 2.3
H 1.7 0.6 0.8
H -0.3 -2.5 -0.0
H -1.7 0.2 -0.5

Bond lengths, start to saddle to product (Å; atoms in order): N3-C4 1.49, 2.29, 3.61; N6-H14 1.01, 1.12, 2.46; C1-H14 3.38, 1.71, 1.09